Easiest reactions found, calculated (electronic energies, gas phase; products apart; closed-shell steps only; machine-learned potential)

# C=C1C[C@H](C)O[C@@H]1CC
1. C=C.CC1=COC(C)C1; ΔE = 104 ± 2 kJ/mol; Ea = 252 ± 2 kJ/mol
2. CC/C=C(/C)CC(C)=O; ΔE = -18 ± 2 kJ/mol; Ea = 320 ± 2 kJ/mol
3. C=C(/C=C/C)C(O)CC; ΔE = 36 ± 2 kJ/mol; Ea = 333 ± 2 kJ/mol
4. C[C@H]1C[C@@]2(C)[C@H](C)[C@H]2O1; ΔE = 42 ± 2 kJ/mol; Ea = 341 ± 9 kJ/mol

---

# C=CCC(Cl)(OC)C(=S)Br
1. C=CCS/C(Br)=C(/Cl)OC; ΔE = 24 ± 3 kJ/mol; Ea = 112 ± 3 kJ/mol
2. C=C/C=C(/OC)C(=S)Br.Cl; ΔE = 55 ± 3 kJ/mol; Ea = 175 ± 3 kJ/mol
3. C=CC/C(Cl)=C(\S)Br.C=O; ΔE = 66 ± 3 kJ/mol; Ea = 200 ± 3 kJ/mol
4. CO[C@]1(Cl)C=CCS[C@@H]1Br; ΔE = -69 ± 3 kJ/mol; Ea = 249 ± 3 kJ/mol
5. C=C/C=C(/Cl)C(=S)Br.CO; ΔE = 64 ± 3 kJ/mol; Ea = 308 ± 3 kJ/mol

---

# C/C=C(\C)CCC
1. C=C.C=C(C)CC; ΔE = 109 ± 1 kJ/mol; Ea = 251 ± 1 kJ/mol
2. CCC1(C)CCC1; ΔE = 21 ± 1 kJ/mol; Ea = 421 ± 1 kJ/mol

---

# C/C(N)=C(/C=N)CN
1. CC(=N)/C(=C\N)CN; ΔE = -4 ± 2 kJ/mol; Ea = 153 ± 3 kJ/mol
2. C=C(N)C(=C)C=N.N; ΔE = 96 ± 2 kJ/mol; Ea = 220 ± 2 kJ/mol
3. CC(=N)C(C=N)CN; ΔE = 29 ± 2 kJ/mol; Ea = 277 ± 2 kJ/mol
4. CC(=N)/C(=C/N)CN; ΔE = 1 ± 2 kJ/mol; Ea = 323 ± 2 kJ/mol
5. C#N.C/C(N)=C/CN; ΔE = 70 ± 2 kJ/mol; Ea = 335 ± 2 kJ/mol

---

# CCC#CC1(ON)CCN1
1. CCC=C=C1CCN1.N=O; ΔE = 130 ± 9 kJ/mol; Ea = 190 ± 3 kJ/mol
2. C=C.CCC#CC(=N)ON; ΔE = 23 ± 3 kJ/mol; Ea = 240 ± 9 kJ/mol
3. C#CCC.NOC1=NCC1; ΔE = 63 ± 3 kJ/mol; Ea = 281 ± 3 kJ/mol
4. CC/C=C1/N2CCC12ON; ΔE = 35 ± 3 kJ/mol; Ea = 371 ± 3 kJ/mol

---

# CN1C[C@](C)(O)C=C[C@H]1S
1. C[NH+]1CC(C)(O)C=CC1[S-]; ΔE = 71 ± 3 kJ/mol; Ea = 134 ± 3 kJ/mol
2. CN1C[C@]2(C)O[C@@H]2C[C@H]1S; ΔE = 55 ± 3 kJ/mol; Ea = 311 ± 3 kJ/mol
3. C.CN1CC(=O)C=CC1S; ΔE = 40 ± 3 kJ/mol; Ea = 386 ± 3 kJ/mol
4. C=CC(S)N(C)CC(C)=O; ΔE = 68 ± 3 kJ/mol; Ea = 400 ± 3 kJ/mol
5. C[C@]1(O)CN2C[C@@H]1C[C@H]2S; ΔE = -9 ± 3 kJ/mol; Ea = 473 ± 3 kJ/mol

---

# CC=C=C=C(O)CC
1. C/C=C(\O)C#CCC; ΔE = -35 ± 1 kJ/mol; Ea = 252 ± 1 kJ/mol
2. CCC#CC1(O)CC1; ΔE = 23 ± 1 kJ/mol; Ea = 312 ± 1 kJ/mol
3. CC.CC=C=C=C=O; ΔE = 67 ± 1 kJ/mol; Ea = 384 ± 1 kJ/mol

---

# CCC(O)(F)SCN
1. CCC(=O)SCN.F; ΔE = 7 ± 2 kJ/mol; Ea = 174 ± 2 kJ/mol
2. CCC(=O)F.NCS; ΔE = 25 ± 2 kJ/mol; Ea = 200 ± 2 kJ/mol
3. C=N.CCC(O)(F)S; ΔE = 109 ± 2 kJ/mol; Ea = 211 ± 2 kJ/mol
4. C/C=C(/O)SCN.F; ΔE = 99 ± 2 kJ/mol; Ea = 265 ± 2 kJ/mol
5. C/C=C(\F)SCN.O; ΔE = 112 ± 2 kJ/mol; Ea = 351 ± 2 kJ/mol
6. CC.NCSC(=O)F; ΔE = 19 ± 2 kJ/mol; Ea = 371 ± 2 kJ/mol